Isomers by computed energy, kcal/mol (gas phase, electronic energies; best shapes found; from a machine-learned potential)

CCN1COC=N1  0.0
[C-]#[N+]N(CC)CO  25.8 ± 0.5
CC[N+]1=COC[N-]1  26.0 ± 0.5
CCN1CO[C]N1  28.4 ± 0.5

CC1(CC=O)CCNO1  0.0
C=C(CC=O)CCNO  13.9 ± 0.6
ONCC=C1CC(O)C1  27.2 ± 0.6

CC1(S)CCCC1=N  0.0
CC1=C(N)CC(C)S1  0.6 ± 0.6
C=CC/C(N)=C(/C)S  21.0 ± 0.6
CC(=S)[C@@]1(N)C[C@H]1C  26.2 ± 0.6

CC(N)C(=C=O)/C=C\O  0.0
CC(N)C(=C=O)/C=C/O  1.8 ± 0.6
C[C@@H](N)C1=C[C@H](O)C1=O  2.4 ± 0.6
C[C@@H](N)C1=C[C@@H]2O[C@]12O  44.5 ± 0.6
CC(N)C1=CC(O)=C1O  49.1 ± 0.6

N/C(F)=C1\CCSC1  0.0
N=C(F)C1(CS)CC1  10.2 ± 0.6
NC1(F)SCC12CC2  18.1 ± 0.6

CC1=C(C)N(CF)N1  0.0
C=C=C(C)N(N)CF  7.4 ± 0.6
C=C[C-](C)[N+](=N)CF  10.4 ± 0.6
C=C=C(C)N([NH3+])[CH-]F  78.8 ± 0.6

C#[N+][BH2-]Cl  0.0
B=NCCl  0.6 ± 0.3
B/N=C\Cl  3.3 ± 0.3

CN1C(=O)[C@@]2(C)CC=N[C@@]12F  0.0
CC1=CCN=C(F)N(C)C1=O  3.1 ± 0.8
C=C1C(=O)N(C)[C@@H](F)N2C[C@@H]12  23.2 ± 0.8
CC1=C[C@@H]2N=C(F)N(C)[C@]12O  28.2 ± 0.8
C/N=C(F)/N=C\C=C(\C)C=O  32.0 ± 0.8
CC1=C([O-])[NH+](C)C(F)=NC=C1  37.0 ± 0.8

NC(=O)/C=C\CC(N)O  0.0
N[C@@]1(O)O[C@H]2CC[C@@H]1N2  2.5 ± 0.6
N[C@@H]1CC=C[C@](N)(O)O1  6.2 ± 0.6
N=C(O)/C=C\CC(N)O  12.0 ± 0.6
N/C=C/C=C\C(N)(O)O  17.6 ± 0.6
N=CC/C=C\C(N)(O)O  19.7 ± 0.7

CNNC1=NSNC(=O)C1  0.0
CN1N/C(=N/SN)CC1=O  1.1 ± 0.7
CNNC1=NSN=C(O)C1  4.8 ± 0.7
C=C(N=S)NN(C)C(=N)O  40.8 ± 2.1
CN1NC2=NSNC1(O)C2  48.5 ± 0.7